Isomers, calculated energies in kcal/mol (electronic energies, gas phase; best shapes found; ±0.6 kcal/mol)

| isomer | energy |
|---|---|
| CCP1CCC=C1SC | 0.0 |
| C/C=C\C(=P/CC)SC | 19.7 |
| CCP1C[C@@H]2C[C@@]21SC | 25.3 |
| C[SH+][C-]1C2CCP1CC2 | 43.6 |

| isomer | energy |
|---|---|
| O[C@@]12C=N[C@@H]1CCC2 | 0.0 |
| C[C@@H]1C[C@H]2N[C@@H]1C2=O | 2.4 |
| C=CC/C=C(/O)C=N | 3.0 |
| C=CC/C=C(\O)C=N | 4.0 |
| C=CCCNC=C=O | 19.7 |
| C=CCC1NC=C1O | 27.8 |
| C=CC[C@@H]1N[C@@H]2O[C@H]12 | 37.8 |

| isomer | energy |
|---|---|
| C/C=N/C(O)(F)CC | 0.0 |
| C=CNC(O)(F)CC | 4.2 |
| CC/C(F)=N\C(C)O | 5.6 |

| isomer | energy |
|---|---|
| C=C(C)CN=C=O | 0.0 |
| C=C1CN=COC1 | 15.0 |
| C=C1CN(C=O)C1 | 23.1 |